Computed reactions and their energies (gas phase, electronic energies; products apart; from a machine-learned potential, ±2 kJ/mol)

**CCCOCC#COCC**
→ C=C.CCCOCC=C=O: ΔE = -52 kJ/mol
→ C=C=COCC.CCC=O: ΔE = -18 kJ/mol
→ CCO[C][C@@H]1COC[C@H]1C: ΔE = 6 kJ/mol
→ C=C.CCCOCC#CO: ΔE = 81 kJ/mol
→ C=CC.CCOC#CCO: ΔE = 67 kJ/mol
→ C=C.CCOC#CCOC: ΔE = 119 kJ/mol

* * *

**NC1(N)N=CCN1**
→ N.Nc1ncc[nH]1: ΔE = -32 kJ/mol
→ N=C(N)/N=C\CN: ΔE = 26 kJ/mol
→ N=CCNC(=N)N: ΔE = 6 kJ/mol
→ N.NC1=NCC=N1: ΔE = 2 kJ/mol
→ N=CCN=C(N)N: ΔE = 1 kJ/mol
→ N.N=C1N=CCN1: ΔE = 24 kJ/mol
→ NC1=NC(N)CN1: ΔE = -47 kJ/mol